Isomers by computed energy, kcal/mol (gas phase, no zero-point energy; best shapes found; machine-learned potential, ±0.6 kcal/mol)

CC(F)(F)OS(=O)(=O)O  0
O=S(=O)(O)OCC(F)F  10
O=S1(O)(O)OC1C(F)F  72

---

CN1C[C@@H]2SCC[C@@H]2O1  0
CN(O)CC1C=CCS1  12
C=CCC(=S)CN(C)O  27